Computed barriers and reaction energies (gas phase, electronic energies; ±0.6 kcal/mol)

C[C@@H]1/C(=[CH:1]/N)[O:2][C@@H:3]1N>>C[C@@H]1C(=[O:2])[C@H:1](N)[C@@H:3]1N
broken O2–C3; formed C1–C3
ΔE -11 kcal/mol, activation energy 30 kcal/mol

C[C@@H]1/C(=[CH:1]/N)[O:2][C@@H:3]1[NH2:4]>>CC(C([CH2:1]N)=[O:2])[CH:3]=[NH:4]
broken O2–C3, N4–H5; formed C1–H5
ΔE -14 kcal/mol, activation energy 32 kcal/mol

C[C@@H]1/C(=C/N)[O:1][C@@H:2]1[NH2:3]>>CC(/C(=C/N)[OH:1])[CH:2]=[NH:3]
broken O1–C2, N3–H4; formed O1–H4
ΔE -9 kcal/mol, activation energy 33 kcal/mol